Calculated reactions (gas phase, electronic energies; closed-shell steps only; ±3 kJ/mol)

C=N/C=C(\C)C(N)BC
- C=C(/C=N\C)C(N)BC: Ea = 168 kJ/mol
- C=[NH+][CH-]C(=C)C(N)BC: Ea = 199 kJ/mol

* * *

O=CNC(S)CCl
- N=CO.S=CCCl: Ea = 142 kJ/mol
- Cl.O=C/N=C/CS: Ea = 186 kJ/mol
- NC=O.S=CCCl: Ea = 208 kJ/mol
- O=C/N=C/CCl.S: Ea = 246 kJ/mol
- O=C/N=C\CCl.S: Ea = 252 kJ/mol
- N=CO.S/C=C\Cl: Ea = 271 kJ/mol
- CCl.O=CNC=S: Ea = 339 kJ/mol

* * *

CC1=NCP/C1=C\C=C=O
- CC1=NCP=C1/C=C\C=O: Ea = 100 kJ/mol
- CC1=NCP2C(=O)C=CC12: Ea = 203 kJ/mol
- CC1=NC=[PH]=C1CC=C=O: Ea = 349 kJ/mol

* * *

N[C@H]1CC[C@H]([C@H](N)O)CS1
- N=CCC[C@@H](CS)[C@H](N)O: Ea = 208 kJ/mol
- N.N[C@H]1CC[C@H](C=O)CS1: Ea = 215 kJ/mol
- N=C[C@H]1CC[C@H](N)SC1.O: Ea = 246 kJ/mol
- N[C@H](O)[C@H]1CC[C@@H]([S-])[NH2+]C1: Ea = 290 kJ/mol
- N[C@H]1CC[C-]([C@H]([NH3+])O)CS1: Ea = 319 kJ/mol
- N.N[C@H](O)[C@H]1CC=CSC1: Ea = 325 kJ/mol

* * *

C=C(Cl)CC(C=O)C=O
- C=C(Cl)C/C(C=O)=C/O: Ea = 238 kJ/mol
- CC1(Cl)CC(C=O)=CO1: Ea = 250 kJ/mol
- C=C(C)Cl.O=C=CC=O: Ea = 261 kJ/mol
- C#CCC(C=O)C=O.Cl: Ea = 315 kJ/mol
- C=C=CC(C=O)C=O.Cl: Ea = 320 kJ/mol

* * *

C=C(F)C(C)(F)OC(=S)Cl
- C/C(F)=C(\F)CSC(=O)Cl: Ea = 104 kJ/mol
- C=C(F)C(C)(F)SC(=O)Cl: Ea = 189 kJ/mol
- C=C(F)C(=C)OC(=S)Cl.F: Ea = 291 kJ/mol